Ring closure (ring of 6), calculated reaction energy and barrier (gas phase, electronic energies; ±0.7 kcal/mol)

reaction energy, barrier in kcal/mol
- C=C=C/C(F)=N\C(N)=N/N → C=C1C=C(F)N=C(N)N1N: -39.2, 26.4
- C#CC(=C)CCN → C=C1[C-]=C[NH2+]CC1: 39.0, 39.7
- BC(O)=C=CC#CC=C → B/C(O)=C1/C=C=C=CC1: 14.1, 50.5
- C=C=C(N)C#C/N=N\C → C=C1C(N)=C=C=NN1C: -1.9, 50.6